Loss of acetaldehyde, calculated reaction energy (gas phase, electronic energies; products apart; closed-shell steps only)

reaction energy in kJ/mol
- C=N[C@H](CN)[C@H](C)O → C/N=C/CN.CC=O: 55 ± 2
- C=COC1CC=NC1 → C1=CN=CC1.CC=O: 19 ± 2
- C=COC(CF)(ON)OC#N → CC=O.N#CO/C(=C\F)ON: 90 ± 3
- C=N[C@H](CN)[C@H](C)O → C/N=C\CN.CC=O: 76 ± 2
- C=C=C(O)CC(C)O → C=CC(=C)O.CC=O: -5 ± 1
- C=CC(C)(N=C)OCC → C=C/C(C)=N/C.CC=O: 8 ± 3